[R]CC(=O)C=C with water (addition): computed barriers for 9 substituents R (gas phase, no zero-point energy; relative to separate molecules; lowest routes found; from a machine-learned potential)

R = methoxycarbonyl: C=CC(=O)CC(=O)OC.O → C=CC(O)(O)CC(=O)OC

| R | barrier (kcal/mol) | reaction energy (kcal/mol) |
|---|---|---|
| methoxycarbonyl | 42.4 ± 0.4 | -8.1 ± 0.4 |
| ethynyl | 38.6 ± 0.3 | -8.3 ± 0.3 |
| 4-(trifluoromethyl)phenyl | 36.6 ± 1.1 | -7.2 ± 1.1 |
| hydroxy | 40.1 ± 0.3 | -7.9 ± 0.3 |
| acetyl | 35.1 ± 0.4 | -9.0 ± 0.4 |
| phenoxy | 42.1 ± 0.5 | -8.0 ± 0.5 |
| methoxy | 35.9 ± 0.3 | -9.4 ± 0.3 |
| bromo | 37.2 ± 0.5 | -6.8 ± 0.5 |
| allyl | 40.7 ± 0.4 | -5.5 ± 0.4 |